Calculated relative energies of isomers, kcal/mol (electronic energies, gas phase; best shapes found; machine-learned potential)

FC(=S)C1=CCCO1  0.0
C/C=C\C(=O)C(F)=S  3.7 ± 0.6
F/C(S)=C1/C=CCO1  6.4 ± 0.6
O=C(C(F)=S)C1CC1  6.7 ± 0.6
F/C(S)=C1\C=CCO1  7.7 ± 0.6
FC1=C2OCCC2S1  25.2 ± 0.6
F/C([S-])=C1/CCC=[O+]1  31.4 ± 2.1

FC(F)(F)/C=C/N=C/Cl  0.0
FC(F)(F)/C=C/C=N/Cl  16.4 ± 0.6
FC(F)(F)C1C=CN1Cl  38.7 ± 0.6
FC(F)(F)C=C=CNCl  42.4 ± 0.6

C/C=C/N=C=CF  0.0
C=CCN=C=CF  5.6 ± 0.5
C=CCNC#CF  28.8 ± 0.5
CC1CN1C#CF  36.8 ± 0.5
CC1=[N+](/[C-]=C/F)C1  57.0 ± 0.5
CC1C=[N+]1/[C-]=C/F  59.4 ± 0.5

CC(C)C(=S)OCF  0.0
CC(C)C(=S)C(O)F  0.1 ± 0.6
CC(C)[C@]1(S)O[C@@H]1F  15.7 ± 0.6

C=C/N=C(/N)C=C  0.0
C=CC(=N)/N=C\C  0.5 ± 0.5
C=C1C(N)=NC1C  3.9 ± 0.5
C#C/C(N)=N\CC  16.0 ± 0.5
C=C=C(N)/N=C\C  22.9 ± 0.5

CC/C=C/C=N  0.0
C/C=C\C=C/N  1.0 ± 0.4
C[C@H]1C[C@@H]1C=N  7.7 ± 0.4
N/C=C\C1CC1  11.6 ± 0.4
CCC=C=CN  18.8 ± 0.4
CCC1C=CN1  20.8 ± 0.4
CCCC1C=N1  27.4 ± 0.4

CNC(=O)[SiH2]Cl  0.0
C/N=C(/O)[SiH2]Cl  14.3 ± 0.4
COC(=N)[SiH2]Cl  16.1 ± 0.4
CN/C(O)=[SiH]\Cl  32.1 ± 0.5

CC/N=[NH+]\[S-]  0.0
CC[N+](=N)[S-]  0.8 ± 0.4
CCN1NS1  20.4 ± 0.4

Cc1ccncc1F  0.0
C=C/C(C)=C(/F)C#N  29.8 ± 0.6
CC1=CCN=C=C1F  80.0 ± 0.6
CC1=C(F)[C]N=CC1  81.7 ± 0.6
CC1=CC=N[C]C1F  82.8 ± 0.6

C=CCC1C=CN=CC1  0.0
C=CC/C=C/C=N/C=C  14.7 ± 0.6
C=C/N=C/[C@H]1C[C@H]1C=C  22.4 ± 0.6